Computed reactions, easiest found (gas phase, no zero-point energy; products apart; closed-shell steps only; machine-learned potential)

O=C1N[C@H]([C@H]2CO2)[C@H]1Cl
  [O-]C(=C\Cl)/[NH+]=C/C1CO1   activation energy 49.3 ± 0.6 kcal/mol   energy change 42.7 ± 0.7 kcal/mol
  Cl/C=C/C1CO1.N=C=O   activation energy 52.8 ± 0.7 kcal/mol   energy change 8.5 ± 0.6 kcal/mol
  CC(=O)[C@H]1NC(=O)[C@@H]1Cl   activation energy 63.3 ± 2.1 kcal/mol   energy change -27.1 ± 0.6 kcal/mol
  N=CC1CO1.O=C=CCl   activation energy 64.8 ± 0.6 kcal/mol   energy change 42.4 ± 0.7 kcal/mol
  OC1=N[C@H]([C@H]2CO2)[C@H]1Cl   activation energy 65.0 ± 0.6 kcal/mol   energy change 15.4 ± 0.6 kcal/mol
  O=C1N/C(=C\CO)C1Cl   activation energy 70.9 ± 0.7 kcal/mol   energy change -12.1 ± 0.6 kcal/mol
  N[C@@H](C(Cl)=C=O)[C@H]1CO1   activation energy 80.0 ± 0.6 kcal/mol   energy change 21.2 ± 0.6 kcal/mol
  OC1=C(Cl)[C@@H]([C@H]2CO2)N1   activation energy 90.9 ± 0.6 kcal/mol   energy change 29.8 ± 0.6 kcal/mol
O=C1CC(CCO)N1
  NC1CCOC(=O)C1   activation energy 48.7 ± 0.6 kcal/mol   energy change -13.2 ± 0.6 kcal/mol
  C=CCCO.N=C=O   activation energy 49.8 ± 0.6 kcal/mol   energy change 11.9 ± 0.6 kcal/mol
  C=C=O.N=CCCO   activation energy 65.8 ± 0.6 kcal/mol   energy change 32.4 ± 0.6 kcal/mol
  CC1CCOC(=O)N1   activation energy 75.4 ± 0.6 kcal/mol   energy change -22.9 ± 0.6 kcal/mol
O=C1N[C@H](C2CCC2)[C@H]1c1ccc(Cl)cc1
  N=CC1CCC1.O=C=Cc1ccc(Cl)cc1   activation energy 58.9 ± 1.1 kcal/mol   energy change 35.1 ± 1.1 kcal/mol
  O=CN1[C@H](c2ccc(Cl)cc2)[C@H]1C1CCC1   activation energy 96.9 ± 2.3 kcal/mol   energy change 20.5 ± 1.1 kcal/mol